[1,2] hydrogen shift, calculated reaction energy and barrier (electronic energies, gas phase; closed-shell steps only; from a machine-learned potential)

reaction energy, barrier in kcal/mol
C#CC1=CCN=CC1=O | C#CC1=CC[NH+]=C=C1[O-] | 40.3 ± 0.6 | 86.5 ± 0.6
O=C=C1NC2=C(OC2)S1 | O=C=C1[N-]C2COC2=[S+]1 | 5.0 ± 2.1 | 55.5 ± 0.6
C=NN(C)CCC | C=N[NH+](C)[CH-]CC | 72.7 ± 0.5 | 89.4 ± 0.5
N=CC1CN=C(C(=O)O)N1 | N=CC1C=[NH+]/C(=C(\[O-])O)N1 | 35.6 ± 0.7 | 77.9 ± 0.7
C/C=C(N)/C(C)=N\N | C/C=C(\N)[C-](C)[NH+]=N | 16.5 ± 0.6 | 68.5 ± 0.6
C=NCC(=C(C)C)C(C)C | C=[NH+][CH-]C(=C(C)C)C(C)C | 24.2 ± 0.7 | 65.3 ± 0.7
CO[C@@]1(CO)N=NC[C@@H]1C | CO[C@@]1(CO)N=[NH+][CH-][C@@H]1C | 17.3 ± 0.7 | 64.7 ± 0.7
C1=NC=NSCC1 | [C]1N=CCCSN1 | 31.3 ± 0.5 | 77.7 ± 0.5
CN/C=C1/CC1=S | C/[NH+]=C\C1=CC1[S-] | 32.6 ± 0.6 | 67.5 ± 0.6
C[C@@]12OC[C@@H](S1)C(=S)O2 | C[C@@]12OCC(=[S+]1)[C@H]([S-])O2 | 79.4 ± 2.1 | 104.6 ± 2.1
C/N=C(\Cl)C(=O)Br | C=[NH+]/C(Cl)=C(/[O-])Br | 15.1 ± 0.5 | 63.5 ± 0.5
[C-]#[N+][B-](=C=S)[SH+]C1ONCS1 | [C-]#[N+][BH-](C#[S+])SC1ONCS1 | -19.4 ± 0.8 | 22.0 ± 0.8